Isomers, calculated energies in kcal/mol (electronic energies, gas phase; best shapes found; ±0.3 kcal/mol)

OC1=CCCCCO1 < OC1CCCC=CO1 < C=C[C@H]1OC[C@@H](C)O1 < C=C[C@H]1OC[C@H](C)O1 < C=CCOC(O)C=C
0.0, 0.6, 11.0, 11.2, 22.8